Calculated reaction energies (gas phase, no zero-point energy; reactants and products apart; closed-shell steps only; machine-learned potential)

reaction, reaction energy (kcal/mol)
C=C(C)O/C(Cl)=C1/CCC1O -> CC1=[O+][C-](Cl)[C@]2(CC[C@H]2O)C1 | 26 ± 2
C=C(C)O/C(Cl)=C1/CCC1O -> C=C(C)O/C(Cl)=C/CCC=O | -14 ± 1
C=C(C)O/C(Cl)=C1/CCC1O -> C=C(C)O/C(Cl)=C(\C=O)CC | -17 ± 1
BrC1=NOCC1.NC1=CN=C=C1 -> NC1=C[C@]2(N=C1)N1OCC[C@@]12Br | -62 ± 2
BrC1=NOCC1.NC1=CN=C=C1 -> NC1=CC#[N+][C@H]1[C@]1(Br)CCO[N-]1 | -22 ± 2
BrC1=NOCC1.NC1=CN=C=C1 -> NC1=C[C@H]([C@@H]2CON=C2Br)N=C1 | -85 ± 2
C=C(C)C(=C/C)/C(N)=C/C -> CCC1=C(C)CC(C)C1=N | -25 ± 1
C=C(C)C(=C/C)/C(N)=C/C -> C=C(C)C1(/C(N)=C/C)CC1 | 9 ± 1
C=C(C)C(=C/C)/C(N)=C/C -> C/C=C1\C(=N)[C@H](C)C[C@H]1C | -17 ± 1
O=C(O)CCS(=O)(=O)Cl -> O=C1CCS(=O)(O)(Cl)O1 | 41 ± 1
O=C(O)CCS(=O)(=O)Cl -> Cl.O=C(O)CC=S(=O)=O | 38 ± 1
O=C(O)CCS(=O)(=O)Cl -> O=S1(Cl)=CCC(O)(O)O1 | 56 ± 1
O=C(O)CCS(=O)(=O)Cl -> O=C(O)CC=S(=O)(O)Cl | 41 ± 1
O=C(O)CCS(=O)(=O)Cl -> O=S(=O)(Cl)CC=C(O)O | 23 ± 1
O=C(O)CCS(=O)(=O)Cl -> CCS(=O)(=O)Cl.O=C=O | -7 ± 1
C=NCC(C)=C(F)F -> C=NC(F)(F)C(=C)C | -11 ± 1
C=NCC(C)=C(F)F -> C=C1CNCC1(F)F | -17 ± 1
C=NCC(C)=C(F)F -> CC12CN1CC2(F)F | 6 ± 1
C=NCC(C)=C(F)F -> CC1C=NCC1(F)F | -29 ± 1
C=NCC(C)=C(F)F -> CC1=C(F)C=NC1.F | -12 ± 1
FC[C@@H]1C=C[C@H](S)C=C1 -> FC[C@H]1C=C[C@@H]2C[C@H]1S2 | 5 ± 1
FC[C@@H]1C=C[C@H](S)C=C1 -> FCC1=C[C@H]2[C@@H](S)[C@H]2C1 | 12 ± 1